Reactions found by calculation (gas phase, no zero-point energy; products apart)

CCCC(/C=C\[OH:2])=[O:1]>>CCC/C(=C/C=[O:2])[OH:1]
broken O2–H3; formed O1–H3
barrier 4.7 ± 0.3 kcal/mol; reaction energy 0.5 ± 0.3 kcal/mol

CCCC(=O)/[CH:1]=C\[OH:2]>>CCCC(=O)[CH2:1]C=[O:2]
broken O2–H3; formed C1–H3
barrier 69.8 ± 0.3 kcal/mol; reaction energy 5.6 ± 0.3 kcal/mol

O/C=C\C([CH2:1][CH2:3][CH3:4])=[O:2]>>O/C=C\C(=[CH2:1])[OH:2].[CH2:3]=[CH2:4]
broken C1–C3, C4–H5; formed O2–H5
barrier 72.8 ± 0.3 kcal/mol; reaction energy 42.8 ± 0.3 kcal/mol

C[CH2:4][CH2:1][C:2](=O)/C=[CH:3]\O>>C[CH:4]=[CH2:1].O=[C:2]=C[CH2:3]O
broken C1–C2, C4–H5; formed C3–H5
barrier 78.4 ± 0.3 kcal/mol; reaction energy 44.8 ± 0.3 kcal/mol

CC[CH2:1]C(/C=C\O)=[O:2]>>CC/[CH:1]=C(/C=C\O)[OH:2]
broken C1–H3; formed O2–H3
barrier 82.9 ± 0.3 kcal/mol; reaction energy 16.4 ± 0.3 kcal/mol

CCCC(=O)/[CH:1]=[CH:2]\[OH:3]>>CCCC(=O)[C:1]#[CH:2].[OH2:3]
broken C1–H4, C2–O3; formed O3–H4
barrier 118.5 ± 0.3 kcal/mol; reaction energy 42.9 ± 0.3 kcal/mol

CC(/C=C(/C(F)F)[OH:2])=[O:1]>>C/C(=C/C(C(F)F)=[O:2])[OH:1]
broken O2–H3; formed O1–H3
barrier 3.9 ± 0.6 kcal/mol; reaction energy -0.5 ± 0.6 kcal/mol

CC(/C=[C:2](\O)C(F)F)=[O:1]>>CC1=C[C:2](O)(C(F)F)[O:1]1
formed O1–C2
barrier 61.0 ± 0.6 kcal/mol; reaction energy 30.4 ± 0.6 kcal/mol

CC(=[O:1])/[CH:2]=C(\O)C(F)F>>CC([OH:1])=[C:2]=C(O)C(F)F
broken C2–H3; formed O1–H3
barrier 79.8 ± 0.6 kcal/mol; reaction energy 35.8 ± 0.6 kcal/mol

COc1ccc(CC(/C=C\[OH:2])=[O:1])cc1>>COc1ccc(C/C(=C/C=[O:2])[OH:1])cc1
broken O2–H3; formed O1–H3
barrier 4.6 ± 0.6 kcal/mol; reaction energy 1.0 ± 0.6 kcal/mol

O=CCC(/C=C(/S)[OH:2])=[O:1]>>O=CC/C(=C/C(S)=[O:2])[OH:1]
broken O2–H3; formed O1–H3
barrier 1.7 ± 0.6 kcal/mol; reaction energy -5.0 ± 0.6 kcal/mol

O=CCC(=O)/[CH:1]=C(\O)[SH:2]>>O=CCC(=O)[CH2:1]C(O)=[S:2]
broken S2–H3; formed C1–H3
barrier 49.3 ± 0.6 kcal/mol; reaction energy 1.9 ± 0.6 kcal/mol

O=CCC(=O)/C=[C:1](\[OH:2])[SH:3]>>O=CCC(=O)C=[C:1]=[O:2].[SH2:3]
broken C1–S3, O2–H4; formed S3–H4
barrier 62.8 ± 0.6 kcal/mol; reaction energy 22.2 ± 0.7 kcal/mol

O=C([CH2:1]C=[O:4])/[CH:2]=C(/S)[OH:3]>>O=C(/[CH:1]=C\[OH:4])[CH2:2]C(S)=[O:3]
broken C1–H5, O3–H6; formed C2–H5, O4–H6
barrier 68.1 ± 0.7 kcal/mol; reaction energy -5.8 ± 0.6 kcal/mol

O=C[CH2:1]C(=O)/[CH:2]=[C:3](\O)S>>O=C[C@@H:1]1C(=O)[C@@H:2]1[C@H:3](O)S
broken C1–H4; formed C1–C2, C3–H4
barrier 91.5 ± 2.1 kcal/mol; reaction energy 41.0 ± 0.7 kcal/mol